Isomers by computed energy, eV (gas phase, no zero-point energy; best shapes found; ±0.03 eV)

| isomer | energy |
|---|---|
| C[C@H](F)C1=NCCPC[C@@H]1Cl | 0.00 |
| C=C(Cl)/C(=N\CCP)C(C)F | 0.95 |
| C=N/C(=C(/Cl)CCP)C(C)F | 0.96 |
| CC(F)C1=C(Cl)CN1CCP | 1.54 |